Isomers by computed energy, kJ/mol (gas phase, electronic energies; best shapes found; ±2 kJ/mol)

| isomer | energy |
|---|---|
| CCC1SSC1=O | 0 |
| C/C=C(\S)C(=O)S | 27 |
| CCC(=S)C(=O)S | 36 |
| CCC(=S)C(O)=S | 42 |

| isomer | energy |
|---|---|
| C=C(C)/N=C(\C)CC | 0 |
| CCC1(C)CC(C)=N1 | 10 |
| C=C(C)N/C(C)=C/C | 22 |
| CC(C)=NC1(C)CC1 | 44 |
| C=C(C)N1CC1CC | 77 |
| CCC(C)N=C1CC1 | 103 |